Easiest reactions found, calculated (electronic energies, gas phase; products apart)

CC(C)(ON)C(=O)S
  CC(C)(ON)C(O)=S   reaction energy 4.2 ± 0.6 kcal/mol, activation energy 32.5 ± 0.6 kcal/mol  ([1,3] hydrogen shift)
  CC1(C)ONC1=O.S   reaction energy 19.0 ± 0.6 kcal/mol, activation energy 50.0 ± 0.6 kcal/mol  (loss of hydrogen sulfide)
  CC(C)=C(O)S.N=O   reaction energy 44.9 ± 0.6 kcal/mol, activation energy 55.4 ± 0.6 kcal/mol
  CC(C)ON.O=C=S   reaction energy -4.1 ± 0.6 kcal/mol, activation energy 78.3 ± 2.1 kcal/mol
  CC(C)(S)C(=O)ON   reaction energy -8.0 ± 0.6 kcal/mol, activation energy 80.3 ± 2.1 kcal/mol